Calculated reactions, lowest barriers found (gas phase, no zero-point energy; relative to the pair in contact; products in contact; from a machine-learned potential)

product, reaction energy, barrier (kcal/mol)

CC=S(=O)([O-])Cl.F
CCS(=O)(=O)F.[Cl-]	-23.3 ± 0.5	14.2 ± 0.5
CCF.O=S([O-])Cl	-23.5 ± 0.5	22.5 ± 0.5
C=S(=O)([O-])Cl.CF	23.9 ± 0.5	88.6 ± 0.5


C=[N+]([O-])[O-].FCS
C=[N+]([O-])O.FC[S-]	0.3 ± 0.5	1.5 ± 0.5  (hydrogen transfer between molecules)
O=[N+]([O-])CCF.[SH-]	-13.9 ± 0.5	40.8 ± 0.5  (substitution at carbon)


C=[N+]([O-])[O-].CC(=O)/C=C\N(C)C
C=C([O-])/C=C\N(C)C.C[N+](=O)[O-]	15.5 ± 0.8	28.5 ± 0.9  (hydrogen transfer between molecules)
C/N=C\C=C(/C)[O-].CC[N+](=O)[O-]	-8.3 ± 0.8	38.9 ± 0.8  (substitution at carbon)
C=N[O-].CC(=O)/C=C\[N+](C)(C)[O-]	35.6 ± 0.8	86.8 ± 2.2  (substitution at oxygen)


C=C=CO.C=[N+]([O-])[O-]
C=C=C[O-].C[N+](=O)[O-]	-5.8 ± 0.6	1.5 ± 0.6  (hydrogen transfer between molecules)